Isomers, calculated energies in kcal/mol (gas phase, electronic energies; best shapes found)

C=CC(=C)CCO < OCCC1=CCC1 < C1CC2(C1)CCO2 < CCC=C=CCO < C1C[C@H]2CC[C@@H]2O1
0.0, 9.5 ± 0.3, 13.2 ± 0.3, 14.5 ± 0.3, 22.6 ± 0.3

COC(C(=S)CO)=C(C)C < C=C(C)/C(OC)=C(\S)CO < COC(=C=S)C(C)(C)CO
0.0, 7.0 ± 0.7, 9.5 ± 0.7

C=C(/C=C/CN)[N+](=O)[O-] < C=C(/C=C\CN)[N+](=O)[O-] < NCC1C=C(ON=O)C1 < NCC1C=C([N+](=O)[O-])C1 < NCC1C=C=[N+]([O-])OC1
0.0, 1.0 ± 0.6, 6.6 ± 0.6, 7.6 ± 0.6, 41.5 ± 0.6

S=C1CB(Cl)CN1 < N=C1CB(CCl)S1 < S=C1NCB1CCl < SC1=NCB1CCl < S=C1[NH+]=C[BH-]1CCl
0.0, 25.8 ± 0.5, 56.4 ± 0.5, 65.3 ± 0.5, 69.9 ± 0.5

C=C(F)/C(=N\O)C(=O)/C=C\C < C/C(F)=C(\N=O)C1=CCCO1 < C/C=C\C(=O)/C(N=O)=C(/C)F
0.0, 10.6 ± 0.8, 14.4 ± 0.8

C=C/C=C/Br < BrC1C=CC1 < BrC1[C@H]2C[C@H]12 ≈ Br[C@H]1[C@@H]2C[C@H]12 < BrCC1C=C1
0.0, 8.8 ± 0.4, 24.1 ± 0.4, 24.1 ± 0.4, 33.0 ± 0.4